Isomers by computed energy, kJ/mol (electronic energies, gas phase; best shapes found; from a machine-learned potential)

| isomer | energy |
|---|---|
| C=C1[SiH2]N=C(NC)S1 | 0 |
| C=C1[SiH2]N(C)C(=N)S1 | 8 ± 2 |
| C=C1[SiH2]N/C(=N/C)S1 | 11 ± 2 |
| CN=C=N[SiH2]C(C)=S | 64 ± 2 |
| C=C(S)[SiH2]N=C=NC | 67 ± 2 |
| C=C1[SiH-][NH+]=C(NC)S1 | 125 ± 2 |
| C#CS/C(=N\[SiH3])NC | 192 ± 2 |

| isomer | energy |
|---|---|
| O=C(C[N+](=O)[O-])OP(=O)(O)O | 0 |
| O=C(/C=[N+](/[O-])O)OP(=O)(O)O | 22 ± 3 |
| C=[N+]([O-])OC(=O)OP(=O)(O)O | 60 ± 3 |
| O=C1C=[N+]([O-])OP(O)(O)(O)O1 | 90 ± 3 |

| isomer | energy |
|---|---|
| COCC(=O)OP(=O)(O)O | 0 |
| CO/C=C(/O)OP(=O)(O)O | 83 ± 3 |
| COCC(=O)OP(=O)([O-])[OH2+] | 134 ± 3 |
| COCC(=O)[OH+]P(=O)([O-])O | 149 ± 3 |

| isomer | energy |
|---|---|
| CCC1CC=C(C)O1 | 0 |
| C=C1CCC(CC)O1 | 6 ± 1 |
| C=C=CCC(O)CC | 117 ± 1 |

| isomer | energy |
|---|---|
| CC#C/C(N)=N\C | 0 |
| CC#CC(=N)CN | 15 ± 2 |
| C=C=C=C(N)CN | 63 ± 2 |
| CC#CC1(N)CN1 | 90 ± 2 |
| C=[NH+][C-](N)C#CC | 149 ± 2 |

| isomer | energy |
|---|---|
| C/C=N/C(C)(C)SP | 0 |
| C=CNC(C)(C)SP | 23 ± 2 |
| C/C=[N+](\P)C(C)(C)[S-] | 131 ± 2 |

| isomer | energy |
|---|---|
| BrC1=NNCCS1 | 0 |
| BrSC1=NNCC1 | 1 ± 2 |
| C/C=[NH+]\N=C(/[S-])Br | 36 ± 2 |
| C=CNNC(=S)Br | 65 ± 2 |
| C=CS/C(Br)=N\N | 76 ± 2 |
| C=N/N=C(/Br)[SH+][CH2-] | 321 ± 2 |

| isomer | energy |
|---|---|
| C=C1[C@@H](OC)CN[Si@H]1CC | 0 |
| C=N[SiH](CC)/C(C)=C/OC | 48 ± 3 |
| C=CC(C/[NH+]=[Si-]/CC)OC | 117 ± 3 |
| C=C([SiH2]CC)C(C=N)OC | 130 ± 3 |

| isomer | energy |
|---|---|
| CON1SCSC1C | 0 |
| CON(SC)C(C)=S | 27 ± 2 |
| C=CN(OC)SCS | 88 ± 2 |

| isomer | energy |
|---|---|
| CC(C)=C/C(C)=C(/F)C#N | 0 |
| C=C(C=C(C)C)C(F)=C=N | 133 ± 3 |
| CC(C)=C=C(C)C(F)=C=N | 182 ± 3 |